Computed activation energies (electronic energies, gas phase; relative to the pair in contact; ±0.5 kcal/mol)

Start: ClCCCBr.[Br-]

| product | barrier (kcal/mol) |
|---|---|
| BrCCCBr.[Cl-] | 19 |
| Br.C=CCCl.[Br-] | 32 |
| C=CCBr.Cl.[Br-] | 38 |

Start: ClCCBr.[Br-]

| product | barrier (kcal/mol) |
|---|---|
| BrCCBr.[Cl-] | 22 |
| C=CBr.Cl.[Br-] | 48 |